Computed reactions, easiest found (gas phase, electronic energies; relative to separate molecules; from a machine-learned potential, ±2 kJ/mol)

Reactions of C=P(C)(C)C.CC#CC1CS1
- CC#CC1(P(C)(C)(C)C)CS1: reaction energy -19 kJ/mol, Ea = 92 kJ/mol  (addition)
- C=C=C(C1CS1)P(C)(C)(C)C: reaction energy 11 kJ/mol, Ea = 94 kJ/mol  (addition)

Reactions of C=P.NC(=O)C1CS1
- CPOC(=N)C1CS1: reaction energy -87 kJ/mol, Ea = 77 kJ/mol  (addition)
- N=C(OCP)C1CS1: reaction energy -3 kJ/mol, Ea = 124 kJ/mol  (addition)
- CPO/C(N)=C1\CS1: reaction energy -2 kJ/mol, Ea = 136 kJ/mol  (addition)
- CPNC(=O)C1CS1: reaction energy -141 kJ/mol, Ea = 176 kJ/mol  (addition)
- O=C(NCP)C1CS1: reaction energy -78 kJ/mol, Ea = 202 kJ/mol  (addition)